[R]c1ccco1 with hydrogen chloride (addition): calculated barriers for 17 substituents R (electronic energies, gas phase; relative to separate molecules; lowest routes found; from a machine-learned potential, ±0.6 kcal/mol)

R = nitro: Cl.O=[N+]([O-])c1ccco1 → O=[N+]([O-])[C@@H]1C=C[C@@H](Cl)O1

R,barrier / kcal/mol,reaction energy / kcal/mol
trimethylsilyl,30,4
H,31,0
mercapto,31,-1
propargyl,31,-2
methoxymethyl,31,-1
oxiranyl,32,-1
cyanomethyl,32,-1
silyl,32,4
bromo,32,-5
fluoromethyl,33,-1
chloro,33,-4
methylsulfinyl,33,-5
chloromethyl,33,-1
propynyl,34,4
4-fluorophenyl,35,3
nitro,35,-5
4-cyanophenyl,35,4